Calculated reactions, lowest barriers found (gas phase, electronic energies; relative to the pair in contact; ±0.5 kcal/mol)

Reactant: O.[C-]#CC#CC
Product: C[C-]=C=C=CO
Barrier: 32 kcal/mol
Reaction energy: 4 kcal/mol